Easiest calculated reactions found for O=C(Cl)CC(F)F, by partner (gas phase, electronic energies; reactants and products apart; machine-learned potential, ±0.03 eV)

| partner | products | barrier (eV) | reaction energy (eV) |
|---|---|---|---|
| dimethylamine | CN(C)C(=O)CC(F)F.Cl | 0.17 | -0.71 |
| nitrone | CN(CCl)OC(=O)CC(F)F | 0.51 | -1.16 |
| hydrogen bromide | Cl.O=C(Br)CC(F)F | 1.08 | -0.05 |
| phenol | O=C1C=CC=C[C@@H]1[C@@](O)(Cl)CC(F)F | 1.09 | 0.21 |
| 1-methoxybutadiene | CO[C@@H]1C=CC[C@@](Cl)(CC(F)F)O1 | 1.09 | -0.85 |
| hydrazoic acid | FC(F)CC1(Cl)NN=NO1 | 1.14 | 0.38 |
| pyrrole | Cl.O=C(CC(F)F)n1cccc1 | 1.20 | -0.32 |
| 1,3-butadiene | FC(F)CC1(Cl)CC=CCO1 | 1.25 | -0.90 |
| hydrogen fluoride | Cl.O=C(F)CC(F)F | 1.26 | -0.15 |
| hydrogen sulfide | Cl.O=C(S)CC(F)F | 1.30 | -0.15 |
| hydrogen chloride | OC(Cl)(Cl)CC(F)F | 1.52 | 0.04 |